Computed reactions, easiest found (electronic energies, gas phase; reactants and products apart; closed-shell steps only; from a machine-learned potential)

product, reaction energy, barrier (eV)

# C#CCC(=C=C)CN
C#CCC#CC.C=N	+0.98 ± 0.02	2.21 ± 0.02
C#CC1(CN)CC1=C	+0.23 ± 0.03	2.25 ± 0.02

---

# CNC(C)(F)F.O=C(Cl)C1CP1
CN(C(=O)C1CP1)C(C)(F)F.Cl	-0.27 ± 0.04	0.69 ± 0.04

---

# COc1cccc(CSC)c1
C=C1C=C(OC)C=CC1.C=S	+2.44 ± 0.03	2.59 ± 0.03
COC1=CCC=C2CSCC21	+0.62 ± 0.03	3.94 ± 0.09
CO[C@H]1C=C[C@@H]2CSCC2=C1	+0.89 ± 0.03	4.03 ± 0.04

---

# CC(=S)CSCCO
C[C@]1(S)CSC[C@@H]1O	-0.84 ± 0.02	2.59 ± 0.03
C=C(S)CSCCO	+0.02 ± 0.02	2.64 ± 0.02  ([1,3] hydrogen shift)
C=CSCC(C)=S.O	+0.44 ± 0.02	3.00 ± 0.02  (loss of water)
CSCCOC(C)=S	-0.30 ± 0.02	3.40 ± 0.03